Calculated reactions (electronic energies, gas phase; relative to separate molecules; closed-shell steps only)

reactant: NC(=O)[C@H]1CC[C@H](CO)C1=O
product: N=C=O.OCC1CCC=C1O
barrier: 46.3 ± 0.8 kcal/mol

reactant: NC(=O)[C@H]1CC[C@H](CO)C1=O
product: N=C(O)[C@H]1CC[C@H](CO)C1=O
barrier: 50.4 ± 0.8 kcal/mol

reactant: NC(=O)[C@H]1CC[C@H](CO)C1=O
product: NC(=O)C(=C=O)CCCCO
barrier: 77.5 ± 0.8 kcal/mol

reactant: NC(=O)[C@H]1CC[C@H](CO)C1=O
product: NC(=O)C1CCC(CO)=C1O
barrier: 80.0 ± 0.8 kcal/mol

reactant: NC(=O)[C@H]1CC[C@H](CO)C1=O
product: NC(=O)/C=C/CC(C=O)CO
barrier: 89.8 ± 0.8 kcal/mol

reactant: NC(=O)[C@H]1CC[C@H](CO)C1=O
product: C=O.NC(=O)C1CCCC1=O
barrier: 94.7 ± 0.8 kcal/mol

---

reactant: CO/C=N/N(F)CN
product: COC#[N+][N-]CN.F
barrier: 26.2 ± 0.6 kcal/mol

reactant: CO/C=N/N(F)CN
product: COC(F)/N=N/CN
barrier: 30.6 ± 0.6 kcal/mol

reactant: CO/C=N/N(F)CN
product: C=N.COC[N+]#N.[F-]
barrier: 45.5 ± 0.6 kcal/mol

reactant: CO/C=N/N(F)CN
product: CN(C=O)N(F)CN
barrier: 55.3 ± 0.6 kcal/mol

---

reactant: C[C@H](N)[C@@](N)(O)CN
product: CC(N)C(=O)CN.N
barrier: 43.3 ± 0.6 kcal/mol

reactant: C[C@H](N)[C@@](N)(O)CN
product: CC(N)C(=N)CN.O
barrier: 57.7 ± 0.6 kcal/mol

reactant: C[C@H](N)[C@@](N)(O)CN
product: C/C(N)=C(/N)CN.O
barrier: 59.7 ± 0.6 kcal/mol

reactant: C[C@H](N)[C@@](N)(O)CN
product: CC(CN)C(N)=O.N
barrier: 74.5 ± 0.6 kcal/mol

reactant: C[C@H](N)[C@@](N)(O)CN
product: CC(N)C(N)=O.CN
barrier: 82.0 ± 0.6 kcal/mol

reactant: C[C@H](N)[C@@](N)(O)CN
product: CCN.NCC(N)=O
barrier: 82.0 ± 0.6 kcal/mol

reactant: C[C@H](N)[C@@](N)(O)CN
product: C[C@](N)(CN)[C@H](N)O
barrier: 90.8 ± 0.6 kcal/mol

---

reactant: C=CC(Br)CO.CC(O)OCBr
product: C[C@H](OCBr)O[C@H](C)[C@H](Br)CO
barrier: 53.0 ± 0.9 kcal/mol

reactant: C=CC(Br)CO.CC(O)OCBr
product: C[C@H](OCBr)OCC[C@H](Br)CO
barrier: 57.0 ± 0.8 kcal/mol

reactant: C=CC(Br)CO.CC(O)OCBr
product: C[C@H](O)O[C@@H](Br)CC[C@H](Br)CO
barrier: 81.4 ± 0.8 kcal/mol

reactant: C=CC(Br)CO.CC(O)OCBr
product: OC[C@H](Br)CCC[C@@H](O)OCBr
barrier: 96.2 ± 0.9 kcal/mol

---

reactant: OC1(CF)C=CCN1
product: NC/C=C\C(=O)CF
barrier: 39.7 ± 0.6 kcal/mol

reactant: OC1(CF)C=CCN1
product: FCC1=NCC=C1.O
barrier: 48.8 ± 0.6 kcal/mol

reactant: OC1(CF)C=CCN1
product: F/C=C1/C=CCN1.O
barrier: 53.3 ± 0.6 kcal/mol

reactant: OC1(CF)C=CCN1
product: CF.Oc1ccc[nH]1
barrier: 67.6 ± 0.6 kcal/mol

reactant: OC1(CF)C=CCN1
product: CF.O=C1C=CCN1
barrier: 73.5 ± 0.6 kcal/mol

---

reactant: CC(=O)C1CCCC1=O
product: C/C(O)=C/CCC=C=O
barrier: 54.5 ± 0.4 kcal/mol

reactant: CC(=O)C1CCCC1=O
product: C=C1O[C@]2(O)CCC[C@H]12
barrier: 61.4 ± 0.4 kcal/mol

reactant: CC(=O)C1CCCC1=O
product: C/C(O)=C1/CCCC1=O
barrier: 63.1 ± 0.4 kcal/mol

reactant: CC(=O)C1CCCC1=O
product: CC(=O)C1=C(O)CCC1
barrier: 69.6 ± 0.4 kcal/mol

reactant: CC(=O)C1CCCC1=O
product: C=C(O)C1CCCC1=O
barrier: 70.7 ± 0.4 kcal/mol

reactant: CC(=O)C1CCCC1=O
product: CC(=O)C1CCC=C1O
barrier: 76.6 ± 0.4 kcal/mol

reactant: CC(=O)C1CCCC1=O
product: CCCC(=C=O)C(C)=O
barrier: 82.7 ± 0.4 kcal/mol

reactant: CC(=O)C1CCCC1=O
product: CC(=O)CCCC=C=O
barrier: 84.2 ± 0.4 kcal/mol

---

reactant: CC#Cc1c[nH]c(=O)o1
product: CC#Cc1cnc(O)o1
barrier: 56.0 ± 0.6 kcal/mol

reactant: CC#Cc1c[nH]c(=O)o1
product: CC#CC1[C]NC(=O)O1
barrier: 62.7 ± 0.7 kcal/mol

reactant: CC#Cc1c[nH]c(=O)o1
product: CC#CC(=O)CN=C=O
barrier: 68.2 ± 0.6 kcal/mol

reactant: CC#Cc1c[nH]c(=O)o1
product: C=C=C=C1CNC(=O)O1
barrier: 73.2 ± 0.6 kcal/mol

reactant: CC#Cc1c[nH]c(=O)o1
product: CC#CC(=O)/C=N\C=O
barrier: 78.0 ± 0.6 kcal/mol

reactant: CC#Cc1c[nH]c(=O)o1
product: C=C=C=C=CNC(=O)O
barrier: 87.7 ± 0.6 kcal/mol

---

reactant: CSC/N=C(\Cl)S/N=C(\O)Cl
product: CSC/[NH+]=C(\Cl)S/N=C(\[O-])Cl
barrier: 4.5 ± 0.8 kcal/mol

reactant: CSC/N=C(\Cl)S/N=C(\O)Cl
product: C=NC(Cl)S/N=C(\O)Cl.C=S
barrier: 57.6 ± 0.8 kcal/mol

---

reactant: O=C=C(Cl)C1=C(S)CS[NH+]=[BH-]1
product: O=C/C(Cl)=C1/BNSCC1=S
barrier: 19.6 ± 0.8 kcal/mol

reactant: O=C=C(Cl)C1=C(S)CS[NH+]=[BH-]1
product: [O+]#CC(Cl)C1=[BH-]NSCC1=S
barrier: 21.1 ± 0.8 kcal/mol

reactant: O=C=C(Cl)C1=C(S)CS[NH+]=[BH-]1
product: O=C1SC2CSNBC2=C1Cl
barrier: 27.7 ± 0.8 kcal/mol

reactant: O=C=C(Cl)C1=C(S)CS[NH+]=[BH-]1
product: Cl.O=C=C=C1BNSCC1=S
barrier: 36.0 ± 0.8 kcal/mol

reactant: O=C=C(Cl)C1=C(S)CS[NH+]=[BH-]1
product: OC1=C(Cl)C12BNSCC2=S
barrier: 45.8 ± 0.8 kcal/mol

reactant: O=C=C(Cl)C1=C(S)CS[NH+]=[BH-]1
product: Oc1sc2c(c1Cl)[BH-]=[NH+]SC2
barrier: 49.3 ± 0.8 kcal/mol

---

reactant: COC1=CNC(Cl)=NO1
product: COC(=O)C=N.N#CCl
barrier: 12.7 ± 2.1 kcal/mol

reactant: COC1=CNC(Cl)=NO1
product: COC1[C]NC(Cl)=NO1
barrier: 59.4 ± 0.6 kcal/mol

---

reactant: COC(=O)[C@H]1CC[C@@H](C#N)C1=O
product: COC(=O)C1=C(O)C(C#N)CC1
barrier: 73.4 ± 0.8 kcal/mol

reactant: COC(=O)[C@H]1CC[C@@H](C#N)C1=O
product: COC(=O)/C=C\CC(C#N)C=O
barrier: 90.3 ± 0.9 kcal/mol

reactant: COC(=O)[C@H]1CC[C@@H](C#N)C1=O
product: C=C(C#N)C(=O)C(C)C(=O)OC
barrier: 100.8 ± 0.9 kcal/mol

reactant: COC(=O)[C@H]1CC[C@@H](C#N)C1=O
product: C#N.COC(=O)C1CC=CC1=O
barrier: 101.4 ± 0.8 kcal/mol

---

reactant: CC1OC(=O)CC[SiH2]1
product: C=C[SiH2]CCC(=O)O
barrier: 45.4 ± 0.6 kcal/mol

reactant: CC1OC(=O)CC[SiH2]1
product: CC[SiH]1CCC(=O)O1
barrier: 51.6 ± 0.6 kcal/mol

reactant: CC1OC(=O)CC[SiH2]1
product: CC(=O)[SiH2]CCC=O
barrier: 68.3 ± 0.6 kcal/mol

reactant: CC1OC(=O)CC[SiH2]1
product: CC1OC(O)=CC[SiH2]1
barrier: 68.3 ± 0.6 kcal/mol